Computed reactions and their energies (gas phase, no zero-point energy; relative to separate molecules; machine-learned potential, ±0.8 kcal/mol)

# C=C=C=CC=C.O[C]C1=NS1

| product | reaction energy (kcal/mol) |
|---|---|
| C=CC=C=C1CC1(O)C1=NS1 | -61.6 |